Calculated reaction energies (gas phase, electronic energies; products apart; closed-shell steps only; from a machine-learned potential, ±0.6 kcal/mol)

CCC=C=NC#[C:1][O:2][CH3:3]>>CCC=C=[N+]=C=[C:1]([O-:2])[CH3:3]
broken O2-C3; formed C1-C3
ΔE = -20 kcal/mol

CC[CH:1]=C=NC#[C:2]OC>>CC[C:1]#CN=C=[CH:2]OC
broken C1-H3; formed C2-H3
ΔE = -4 kcal/mol

COC#[C:3][N:2]=C=C[CH2:1]C>>C/[CH:1]=C\C#[N:2].COC#[CH:3]
broken C1-H4, N2-C3; formed C3-H4
ΔE = -14 kcal/mol